Computed reactions and their energies (electronic energies, gas phase; products apart; closed-shell steps only; from a machine-learned potential, ±0.6 kcal/mol)

Reactant: CCCC(C)(C)CC(C)S
Product: C=CCC(C)(C)CCC.S
Reaction energy: 20 kcal/mol

Reactant: CCCC(C)(C)CC(C)S
Product: CC=S.CCCC(C)(C)C
Reaction energy: 19 kcal/mol

Reactant: C/C=C1\NC=CCN1C
Product: CCC1=NC=CCN1C
Reaction energy: -9 kcal/mol

Reactant: C/C=C1\NC=CCN1C
Product: C/C=C1\[N-]C=CC[NH+]1C
Reaction energy: 30 kcal/mol

Reactant: C/C=C1\NC=CCN1C
Product: C/C=C1\N[C]CCN1C
Reaction energy: 34 kcal/mol

Reactant: C/C=C1\NC=CCN1C
Product: C/C=C1/N(C)CC2CN12
Reaction energy: 15 kcal/mol

Reactant: C/C=C1\NC=CCN1C
Product: CCC1=[N+](C)[CH-]C=CN1
Reaction energy: 26 kcal/mol

Reactant: C[SiH2]C(F)C(N)N
Product: C[SiH](F)CC(N)N
Reaction energy: -58 kcal/mol

Reactant: C[SiH2]C(F)C(N)N
Product: C[SiH2]N.N/C=C/F
Reaction energy: 4 kcal/mol

Reactant: C[SiH2]C(F)C(N)N
Product: C[SiH2]C(F)C=N.N
Reaction energy: 15 kcal/mol

Reactant: C[SiH2]C(F)C(N)N
Product: C[SiH2]C=C(N)N.F
Reaction energy: -4 kcal/mol

Reactant: C[SiH2]C(F)C(N)N
Product: C[SiH2]/C(F)=C/N.N
Reaction energy: 10 kcal/mol

Reactant: C[SiH2]C(F)C(N)N
Product: C[SiH2]/C(F)=C\N.N
Reaction energy: 14 kcal/mol

Reactant: C[SiH2]C(F)C(N)N
Product: C[SiH2]CF.N=CN
Reaction energy: 13 kcal/mol

Reactant: C[SiH2]C(F)C(N)N
Product: C/[SiH]=C/C(N)N.F
Reaction energy: 30 kcal/mol

Reactant: Cc1ccc(CSSCC#N)cc1
Product: Cc1ccc(C=S)cc1.N#CCS
Reaction energy: 26 kcal/mol

Reactant: Cc1ccc(CSSCC#N)cc1
Product: CC1=CCC2(C=C1)CSSC=C=N2
Reaction energy: 53 kcal/mol

Reactant: Cc1ccc(CSSCC#N)cc1
Product: Cc1ccc(CSSC=C=N)cc1
Reaction energy: 24 kcal/mol